Calculated reactions, lowest barriers found (gas phase, electronic energies; products apart; from a machine-learned potential, ±0.6 kcal/mol)

# CC[C@@](N)(OC)[C@@H](C)O

| product | reaction energy (kcal/mol) | barrier (kcal/mol) | kind |
|---|---|---|---|
| CCC(=N)C(C)O.CO | +13.3 | 50.6 | loss of methanol |
| C/C=C(\N)C(C)O.CO | +16.7 | 59.4 | loss of methanol |
| C=CC(N)(CC)OC.O | +17.6 | 71.7 | loss of water |
| CCC([NH3+])(OC)[C-](C)O | +74.0 | 77.5 | [1,3] hydrogen shift |
| CC/C(OC)=C(/C)O.N | +19.3 | 86.6 | loss of ammonia |